[1,5] shift of a group, calculated (electronic energies, gas phase; closed-shell steps only)

(barrier, reaction energy; kcal/mol)
- C=C/C(CC)=N\C(C)=C\N → CC/C=C(/CC)N=C=CN: 76.0 ± 0.7, 15.1 ± 0.7
- NC1(O)C=CC=C1 → NC1=CC=CC1O: 40.7 ± 0.5, -2.8 ± 0.5
- CC(C#CC(C)F)=C1CC1 → C=C1CC(C(C)F)=C=C1C: 55.5 ± 0.8, 8.1 ± 2.1
- C=C1C/C1=N/C#COC → C=C1N=C=C(OC)C1=C: 59.7 ± 0.6, -22.0 ± 2.1
- CCC/N=C(\N=C/O)OC → C=N/C(=N\C(O)CC)OC: 73.4 ± 0.7, 12.6 ± 0.7
- C=C(C)/C(C)=C1/NC1CC → CCC1CC(C)=C(C)C1=N: 36.2 ± 0.7, -46.9 ± 0.7
- CC#C/N=C(/CC)N(C)C=O → CC/C(N=C=C(C)C=O)=N\C: 37.1 ± 0.8, -1.3 ± 0.8
- ClC1=C(Cl)N2CC2C=N1 → ClC1=N[C@@H]2C[C@@H]2N=C1Cl: 33.5 ± 2.1, -14.9 ± 0.6
- CC(C)C1(Cl)OC(F)=CC1=O → CC(C)C1(Cl)O/C1=C/C(=O)F: 33.8 ± 0.8, 20.0 ± 0.8
- C=C(C)/C(C(C)=O)=C1/CP1C → C=C1C(C(C)=O)=C(C)CP1C: 25.5 ± 0.8, -29.6 ± 0.8
- CCC(C)=C=C(/C=C/O)OC → CCC#C/C(=C\C(C)O)OC: 75.7 ± 0.5, 2.5 ± 0.4
- O=C1C(S)=CC=CC1Cl → O=C1C=CC=CC1(S)Cl: 23.5 ± 0.6, 3.6 ± 0.6